Calculated reactions, lowest barriers found (electronic energies, gas phase; reactants and products apart; closed-shell steps only; machine-learned potential, ±0.7 kcal/mol)

{
 "reactant": "CBCCCC.C[C@H]1P[C@H]1O",
 "reactions_kcal_mol": [
  {
   "product": "CCCCB(C)PC(C)CO",
   "reaction_energy": -36.1,
   "barrier": 18.5
  }
 ]
}


{
 "reactant": "CC[C@H](O[C@H](C)CN)SC",
 "reactions_kcal_mol": [
  {
   "product": "C=CCN.CCC(O)SC",
   "reaction_energy": 20.3,
   "barrier": 68.2
  },
  {
   "product": "CCC(OC(C)(C)N)SC",
   "reaction_energy": -5.4,
   "barrier": 114.7
  }
 ]
}


{
 "reactant": "B/C=C(\\N)O.C1=CSNC1",
 "reactions_kcal_mol": [
  {
   "product": "B/C=C(\\[NH3+])[O-].C1=CSNC1",
   "reaction_energy": 16.2,
   "barrier": 20.0,
   "type": "hydrogen shift, carried by another molecule"
  },
  {
   "product": "NC(=O)C1[BH2-][S+]2NCCC12",
   "reaction_energy": -40.5,
   "barrier": 21.4
  },
  {
   "product": "B[C@H](C(N)=O)[C@@H]1CCNS1",
   "reaction_energy": -28.1,
   "barrier": 26.5,
   "type": "addition"
  },
  {
   "product": "B[C@H](C(N)=O)[C@H]1CNSC1",
   "reaction_energy": -27.3,
   "barrier": 26.9,
   "type": "addition"
  },
  {
   "product": "B[C@H](C(N)=O)[C@@H]1CNSC1",
   "reaction_energy": -27.7,
   "barrier": 27.6,
   "type": "addition"
  },
  {
   "product": "B[C@H](C(=N)O)[C@@H]1CNSC1",
   "reaction_energy": -14.2,
   "barrier": 34.1,
   "type": "addition"
  },
  {
   "product": "N=C(O)C1[BH2-][S+]2NCCC12",
   "reaction_energy": -26.6,
   "barrier": 38.2
  },
  {
   "product": "BCC(=N)O.C1=S=NCC1",
   "reaction_energy": 24.4,
   "barrier": 44.5
  }
 ]
}